Computed reactions and their energies (gas phase, no zero-point energy; reactants and products apart; from a machine-learned potential, ±0.5 kcal/mol)

Reactant: F[C@@H]1O[C@@]1(F)Br.N=C(N)C=C=O
Product: NC(N)=CC(=O)[C@@]1(F)O[C@@]1(F)Br
Reaction energy: -33.3 kcal/mol

Reactant: F[C@@H]1O[C@@]1(F)Br.N=C(N)C=C=O
Product: N=C(N)[C@@H]1C(=O)O[C@@H](F)[C@]1(F)Br
Reaction energy: -63.3 kcal/mol

Reactant: FC(F)(F)OCS
Product: C=S.OC(F)(F)F
Reaction energy: +15.2 kcal/mol

Reactant: FC(F)(F)OCS
Product: FCS.O=C(F)F
Reaction energy: +10.6 kcal/mol

Reactant: FC(F)(F)OCS
Product: FC(F)(F)OC=S.[H][H]
Reaction energy: +30.9 kcal/mol

Reactant: FC(F)(F)OCS
Product: C=O.FC(F)(F)S
Reaction energy: +25.0 kcal/mol